Calculated reactions, lowest barriers found (gas phase, no zero-point energy; reactants and products apart; machine-learned potential, ±0.6 kcal/mol)

reaction, barrier, reaction energy (kcal/mol)
O=C1N[SiH](O)CO1 >> OC1=N[SiH](O)CO1  50.2  14.9
O=C1N[SiH](O)CO1 >> N=C=O.O[SiH]1CO1  58.6  45.5
O=C1N[SiH](O)CO1 >> [O-][SiH]1COC(O)=[NH+]1  63.8  40.4
O=C1N[SiH](O)CO1 >> N=C1OC[SiH](O)O1  77.6  11.6
O=C1N[SiH](O)CO1 >> O=C=N[SiH](O)CO  78.2  5.6
O=C1N[SiH](O)CO1 >> O=CN[SiH](O)C=O  88.2  19.1
COC1(O)CBCC1 >> C=C(CCBO)OC  13.3  -22.4
COC1(O)CBCC1 >> C[OH+][BH-]1CCC(=O)C1  44.8  -3.1
COC1(O)CBCC1 >> CO.O=C1CBCC1  45.8  11.4
COC1(O)CBCC1 >> COC1=CBCC1.O  51.9  3.7
COC1(O)CBCC1 >> CCC1(OC)CBO1  51.9  -16.5
COC1(O)CBCC1 >> COC1(C)CCBO1  59.5  -35.0
CNC(O)=C=NO >> CNC(=O)C#N.O  4.5  -69.0
CNC(O)=C=NO >> CNC(=O)/C=N/O  20.0  -45.5
CNC(O)=C=NO >> C/N=C(O)/C=N/O  35.5  -28.5
CNC(O)=C=NO >> CN/C(O)=C\N=O  39.2  -19.0
C=CCP(C)C(=C)C >> C=CCC/C(C)=P/C  32.5  3.2
C=CCP(C)C(=C)C >> C=CCC/C(C)=P\C  33.2  2.9
C=CCP(C)C(=C)C >> C=CC.C=PC(=C)C  44.0  25.5
C=CCP(C)C(=C)C >> C=C1CC(C)CP1C  45.7  -19.6
C=CCP(C)C(=C)C >> C=C=C.CP=C(C)C  61.9  36.6
B[C@@]12C[C@@H]1C2.CCOSCC >> C=CC(=C)[BH2-][S+](CC)OCC  36.5  -39.3
CCN(C)C(=N)C=O >> CCN(C)[C]N.[C-]#[O+]  51.0  22.6
CCN(C)C(=N)C=O >> CCNC.N#CC=O  65.2  21.4
CCN(C)C(=N)C=O >> C=C.CNC(=N)C=O  79.1  16.2
NC=C=C=NN.N[C@H]1[C@H]2C[C@@]12F >> NN=C=C[C@H](N)N[C@H]1[C@H]2C[C@@]12F  35.4  -26.3
NC=C=C=NN.N[C@H]1[C@H]2C[C@@]12F >> NNC#C[C@H](N)[C@]1(N)[C@H]2C[C@]21F  64.8  -15.2
CN1CCC1(C)/N=C\F >> C=NCC/C(C)=N/CF  40.9  -3.0
CN1CCC1(C)/N=C\F >> F.[C-]#[N+]C1(C)CCN1C  44.7  14.0